Lowest calculated barriers found (gas phase, no zero-point energy; products apart; closed-shell steps only; from a machine-learned potential)

{
  "reactant": "CC(C)(C)CC(O)(Br)C#N",
  "reactions_kj_mol": [
    {
      "product": "Br.CC(C)(C)CC(=O)C#N",
      "barrier": 139,
      "reaction_energy": 30,
      "error": 3,
      "type": "loss of hydrogen bromide"
    },
    {
      "product": "Br.CC(C)(C)/C=C(\\O)C#N",
      "barrier": 181,
      "reaction_energy": 61,
      "error": 3,
      "type": "loss of hydrogen bromide"
    },
    {
      "product": "CC(C)(C)CC(=O)Br.[C-]#[NH+]",
      "barrier": 274,
      "reaction_energy": 74,
      "error": 3
    },
    {
      "product": "CC(C)(C)/C=C(/Br)C#N.O",
      "barrier": 326,
      "reaction_energy": 48,
      "error": 3,
      "type": "loss of water"
    },
    {
      "product": "CC1(C)CC(=N)C(O)(Br)C1",
      "barrier": 376,
      "reaction_energy": -47,
      "error": 3
    }
  ]
}


{
  "reactant": "N#CCC(N)(O)C#N",
  "reactions_kj_mol": [
    {
      "product": "N.N#CCC(=O)C#N",
      "barrier": 168,
      "reaction_energy": 66,
      "error": 2,
      "type": "loss of ammonia"
    },
    {
      "product": "C=C=N.N#CC(N)=O",
      "barrier": 193,
      "reaction_energy": 108,
      "error": 2
    },
    {
      "product": "N#C/C=C(\\N)C#N.O",
      "barrier": 247,
      "reaction_energy": 28,
      "error": 2,
      "type": "loss of water"
    },
    {
      "product": "N#CCC(=N)C#N.O",
      "barrier": 253,
      "reaction_energy": 59,
      "error": 2,
      "type": "loss of water"
    }
  ]
}


{
  "reactant": "C[Si](C)(C)CC(O)(C#N)CC(=O)O",
  "reactions_kj_mol": [
    {
      "product": "C=C(O)O.C[Si](C)(C)CC(=O)C#N",
      "barrier": 188,
      "reaction_energy": 159,
      "error": 4
    },
    {
      "product": "C=C(C#N)CC(=O)O.C[Si](C)(C)O",
      "barrier": 202,
      "reaction_energy": -42,
      "error": 4
    },
    {
      "product": "C[Si](C)(C)/C=C(\\C#N)CC(=O)O.O",
      "barrier": 294,
      "reaction_energy": 49,
      "error": 4,
      "type": "loss of water"
    },
    {
      "product": "CC(O)(C#N)C[Si](C)(C)C.O=C=O",
      "barrier": 331,
      "reaction_energy": -20,
      "error": 4,
      "type": "loss of carbon dioxide"
    }
  ]
}


{
  "reactant": "N#C[C@@H](O)C[C@@H]1CO1",
  "reactions_kj_mol": [
    {
      "product": "CC(=O)CC(O)C#N",
      "barrier": 259,
      "reaction_energy": -125,
      "error": 9
    },
    {
      "product": "N#CC(O)CCC=O",
      "barrier": 267,
      "reaction_energy": -95,
      "error": 9
    },
    {
      "product": "N#CC(O)/C=C/CO",
      "barrier": 269,
      "reaction_energy": -37,
      "error": 2
    },
    {
      "product": "O=CCC1CO1.[C-]#[NH+]",
      "barrier": 285,
      "reaction_energy": 138,
      "error": 2
    },
    {
      "product": "N#C[C@@]1(O)C[C@@H]1CO",
      "barrier": 319,
      "reaction_energy": -23,
      "error": 2
    },
    {
      "product": "C=C1CO1.N=C=CO",
      "barrier": 364,
      "reaction_energy": 266,
      "error": 2
    }
  ]
}


{
  "reactant": "CC(=O)NC(O)(C#N)CCC#N",
  "reactions_kj_mol": [
    {
      "product": "CC(=N)O.N#CCCC(=O)C#N",
      "barrier": 104,
      "reaction_energy": 101,
      "error": 4
    },
    {
      "product": "CC(=O)/N=C(\\C#N)CCC#N.O",
      "barrier": 260,
      "reaction_energy": 90,
      "error": 4,
      "type": "loss of water"
    },
    {
      "product": "CC(=O)/N=C(/C#N)CCC#N.O",
      "barrier": 261,
      "reaction_energy": 88,
      "error": 4,
      "type": "loss of water"
    },
    {
      "product": "C.N#CCCC(O)(C#N)N=C=O",
      "barrier": 368,
      "reaction_energy": 81,
      "error": 4,
      "type": "loss of methane"
    }
  ]
}


{
  "reactant": "C#CCCC(O)C#N",
  "reactions_kj_mol": [
    {
      "product": "C=C1CCC(C#N)O1",
      "barrier": 259,
      "reaction_energy": -107,
      "error": 2
    },
    {
      "product": "C#CCCC=O.[C-]#[NH+]",
      "barrier": 291,
      "reaction_energy": 136,
      "error": 2
    },
    {
      "product": "C=C1CCC1(O)C#N",
      "barrier": 400,
      "reaction_energy": -33,
      "error": 2
    }
  ]
}


{
  "reactant": "CN(C)CC(O)(C#N)c1ccc(N)cc1",
  "reactions_kj_mol": [
    {
      "product": "CN(C)CC(=O)C#N.Nc1ccccc1",
      "barrier": 350,
      "reaction_energy": 86,
      "error": 5
    },
    {
      "product": "CN(C)C.N#CC(=O)c1ccc(N)cc1",
      "barrier": 361,
      "reaction_energy": 53,
      "error": 4
    }
  ]
}


{
  "reactant": "N#CC(O)CCCO",
  "reactions_kj_mol": [
    {
      "product": "C=CCC(O)C#N.O",
      "barrier": 311,
      "reaction_energy": 53,
      "error": 2,
      "type": "loss of water"
    },
    {
      "product": "C=CCO.N=C=CO",
      "barrier": 316,
      "reaction_energy": 246,
      "error": 2
    },
    {
      "product": "N#CC1CCCO1.O",
      "barrier": 318,
      "reaction_energy": 18,
      "error": 3,
      "type": "loss of water"
    },
    {
      "product": "N#C/C=C/CCO.O",
      "barrier": 321,
      "reaction_energy": 42,
      "error": 2,
      "type": "loss of water"
    },
    {
      "product": "O=CCCCO.[C-]#[NH+]",
      "barrier": 364,
      "reaction_energy": 135,
      "error": 2
    },
    {
      "product": "N#CC(O)CCC=O.[H][H]",
      "barrier": 398,
      "reaction_energy": 105,
      "error": 2,
      "type": "loss of hydrogen"
    },
    {
      "product": "C=O.CCC(O)C#N",
      "barrier": 411,
      "reaction_energy": 83,
      "error": 2,
      "type": "loss of formaldehyde"
    }
  ]
}


{
  "reactant": "CCC(C)(O)C#N",
  "reactions_kj_mol": [
    {
      "product": "CCC(C)=O.[C-]#[NH+]",
      "barrier": 241,
      "reaction_energy": 120,
      "error": 2
    },
    {
      "product": "C/C=C(/C)C#N.O",
      "barrier": 305,
      "reaction_energy": 37,
      "error": 2,
      "type": "loss of water"
    },
    {
      "product": "C=C.CC(O)=C=N",
      "barrier": 310,
      "reaction_energy": 245,
      "error": 2,
      "type": "loss of ethylene"
    },
    {
      "product": "CC.CC(=O)C#N",
      "barrier": 389,
      "reaction_energy": 69,
      "error": 2,
      "type": "loss of ethane"
    },
    {
      "product": "C.CCC(=O)C#N",
      "barrier": 391,
      "reaction_energy": 57,
      "error": 2,
      "type": "loss of methane"
    }
  ]
}


{
  "reactant": "N#CC(O)(CF)Cc1ccc(C(F)(F)F)cc1",
  "reactions_kj_mol": [
    {
      "product": "C=C1C=CC(C(F)(F)F)=CC1.N#C/C(O)=C\\F",
      "barrier": 331,
      "reaction_energy": 246,
      "error": 5
    },
    {
      "product": "O=C(CF)Cc1ccc(C(F)(F)F)cc1.[C-]#[NH+]",
      "barrier": 352,
      "reaction_energy": 130,
      "error": 5
    },
    {
      "product": "CF.N#CC(=O)Cc1ccc(C(F)(F)F)cc1",
      "barrier": 453,
      "reaction_energy": 77,
      "error": 5,
      "type": "loss of fluoromethane"
    }
  ]
}


{
  "reactant": "CC(O)(C#N)Cc1ccc(C(F)(F)F)cc1",
  "reactions_kj_mol": [
    {
      "product": "C=C1C=CC(C(F)(F)F)=CC1.CC(=O)C#N",
      "barrier": 251,
      "reaction_energy": 202,
      "error": 5
    },
    {
      "product": "C[C@@]1(C#N)C[C@H]2C=CC(C(F)(F)F)=C[C@@H]2O1",
      "barrier": 382,
      "reaction_energy": 131,
      "error": 5
    },
    {
      "product": "CC(=O)C#N.Cc1ccc(C(F)(F)F)cc1",
      "barrier": 386,
      "reaction_energy": 71,
      "error": 5
    }
  ]
}


{
  "reactant": "CC#CC(C)(O)C#N",
  "reactions_kj_mol": [
    {
      "product": "CC#CC(C)=O.[C-]#[NH+]",
      "barrier": 242,
      "reaction_energy": 108,
      "error": 3
    },
    {
      "product": "C=C=C=C(C)O.[C-]#[NH+]",
      "barrier": 260,
      "reaction_energy": 184,
      "error": 2
    },
    {
      "product": "C=C=C1C(=N)C1(C)O",
      "barrier": 281,
      "reaction_energy": 181,
      "error": 2
    },
    {
      "product": "C=C(C#N)C#CC.O",
      "barrier": 299,
      "reaction_energy": 35,
      "error": 2,
      "type": "loss of water"
    },
    {
      "product": "C=C=C=C(C)C#N.O",
      "barrier": 308,
      "reaction_energy": 72,
      "error": 2,
      "type": "loss of water"
    },
    {
      "product": "C/C=C1/OC1(C)C#N",
      "barrier": 315,
      "reaction_energy": 21,
      "error": 2
    },
    {
      "product": "C#CC.CC(=O)C#N",
      "barrier": 352,
      "reaction_energy": 59,
      "error": 2
    },
    {
      "product": "C.CC#CC(=O)C#N",
      "barrier": 400,
      "reaction_energy": 57,
      "error": 2,
      "type": "loss of methane"
    }
  ]
}